Calculated relative energies of isomers, kcal/mol (electronic energies, gas phase; best shapes found; ±0.6 kcal/mol)

ONSCNC(=S)Br  0.0
SC1(Br)NCSNO1  7.5
ONSC/N=C(/S)Br  11.7

C[C@@H]1CC[C@H](C)S1  0.0
C[C@@H]1CC[C@@H](S)C1  4.9
C/C=C/CC(C)S  17.9

CC1=NC(=N)C=CC1=O  0.0
CC1N=C=NC=CC1=O  30.9
C=CN=C=NC(C)=C=O  43.4
CC1=NC2=NC2CC1=O  46.9
CC1N=C2N=C2CC1=O  74.2

CC1CO/C1=C/N=C=O  0.0
C[C@@H]1CO[C@]12C=NC2=O  22.2
O=C/N=C\[C@@]12C[C@@H]1CO2  33.1
CC1=C(C2NC2=O)OC1  39.9

CO[C@@H](C)[C@@H]1NCCO1  0.0
COC(C)/C=N\CCO  9.0
COC(C)[C]NCCO  34.1

CNC(C)(C)C[SiH2]OC  0.0
CN(C)C(C)(CO)C[SiH3]  36.7
CNC(C)(C[SiH3])COC  36.8